Isomers by computed energy, kcal/mol (gas phase, electronic energies; best shapes found; machine-learned potential)

| isomer | energy |
|---|---|
| C=C=C(N)C(N)C(C)=S | 0.0 |
| C#C[C@]1(N)S[C@@H](C)[C@H]1N | 1.7 ± 0.6 |
| C#CC(=N)[C@H](N)[C@H](C)S | 1.9 ± 0.6 |
| C=C=C(N)SC(C)C=N | 2.0 ± 0.6 |

| isomer | energy |
|---|---|
| C#C/C(CCC(C)C#N)=[NH+]/[O-] | 0.0 |
| CC1(C#N)C=C=C(NO)CC1 | 9.8 ± 0.8 |
| C=C1ONC12CCC(C)=C=N2 | 37.8 ± 0.8 |
| C#CC1(NO)CCC(C)=C=N1 | 46.4 ± 0.8 |

| isomer | energy |
|---|---|
| C=C1CNC(=O)N1N | 0.0 |
| C/C(CN=C=O)=N\N | 10.0 ± 0.6 |
| C=C1CN=C(O)N1N | 18.3 ± 0.6 |
| C=C1COC(=N)N1N | 19.3 ± 0.6 |
| C=C(CN=C=O)NN | 21.6 ± 0.6 |
| C=C(C=N)N(N)C=O | 25.6 ± 0.6 |
| C#CCN/C([O-])=N/[NH3+] | 52.2 ± 0.6 |

| isomer | energy |
|---|---|
| CC/C=C/COC=O | 0.0 |
| CC/C=C/OCC=O | 20.0 ± 0.3 |
| CC[C@H]1[C@@H]2OC[C@H]1O2 | 28.8 ± 0.3 |
| CCC1=COC1CO | 32.4 ± 0.3 |
| CCCC1O[C]CO1 | 49.9 ± 0.4 |

| isomer | energy |
|---|---|
| N#C/C(CF)=N\S | 0.0 |
| N#C/C(=C\F)NS | 8.0 ± 0.5 |
| FCc1[c-][nH+]sn1 | 19.2 ± 0.5 |

| isomer | energy |
|---|---|
| C/N=C(/C=O)C(=O)Cl | 0.0 |
| C/N=C1\C(=O)OC1Cl | 2.5 ± 0.6 |
| C=NC1=C(O)OC1Cl | 28.5 ± 0.6 |

| isomer | energy |
|---|---|
| CC1SCCN1C(O)O | 0.0 |
| C[C@H]1SCC[C@@H](O)N1O | 30.6 ± 0.6 |
| CC(NO)SCCC=O | 44.1 ± 0.6 |

| isomer | energy |
|---|---|
| CO[C@H](C)[C@@]1(C)CNSC1=S | 0.0 |
| C=NSC(=S)[C@@H](C)[C@@H](C)OC | 17.4 ± 0.8 |
| COC(C)C1(C)CN=S2SC21 | 20.8 ± 0.8 |

| isomer | energy |
|---|---|
| C=C=CC#[N+][O-] | 0.0 |
| C=C=C=C=NO | 13.5 ± 0.4 |
| C=C=C=CN=O | 15.2 ± 0.4 |

| isomer | energy |
|---|---|
| NSC1=CNC[SiH2]1 | 0.0 |
| C/[SiH]=C(\C=N)SN | 18.0 ± 0.5 |
| C=[NH+]/C=C(\[SiH2-])SN | 60.2 ± 2.1 |